Calculated reactions and barriers (electronic energies, gas phase; reactants and products apart; closed-shell steps only)

NC[OH:1].[SiH4:2]>>NC[O:1][SiH3:2].[H:3][H:4]
broken O1–H3, Si2–H4; formed O1–Si2, H3–H4
Ea = 36.3 ± 0.3 kcal/mol   energy change -16.7 ± 0.3 kcal/mol

OC[NH2:1].[SiH4:2]>>OC[NH:1][SiH3:2].[H:3][H:4]
broken N1–H3, Si2–H4; formed N1–Si2, H3–H4
Ea = 45.3 ± 0.3 kcal/mol   energy change -6.0 ± 0.3 kcal/mol

N[CH2:1]O.[SiH4:2]>>N[CH:1](O)[SiH3:2].[H:3][H:4]
broken C1–H3, Si2–H4; formed C1–Si2, H3–H4
Ea = 84.7 ± 0.4 kcal/mol   energy change 10.5 ± 0.3 kcal/mol

* * *

N[CH2:1][Br:2].[SiH4:3]>>N[CH3:1].[Br:2][SiH3:3]
broken C1–Br2, Si3–H4; formed C1–H4, Br2–Si3
Ea = 36.3 ± 0.3 kcal/mol   energy change -27.4 ± 0.3 kcal/mol

BrC[NH2:1].[SiH4:2]>>BrC[NH:1][SiH3:2].[H:3][H:4]
broken N1–H3, Si2–H4; formed N1–Si2, H3–H4
Ea = 48.2 ± 0.3 kcal/mol   energy change -5.3 ± 0.3 kcal/mol

N[CH2:1]Br.[SiH4:2]>>N[CH:1](Br)[SiH3:2].[H:3][H:4]
broken C1–H3, Si2–H4; formed C1–Si2, H3–H4
Ea = 78.0 ± 0.3 kcal/mol   energy change 7.3 ± 0.3 kcal/mol

* * *

C1CC(C[NH2:1])C1.[SiH4:2]>>C1CC(C[NH:1][SiH3:2])C1.[H:3][H:4]
broken N1–H3, Si2–H4; formed N1–Si2, H3–H4
Ea = 42.4 ± 0.5 kcal/mol   energy change -6.3 ± 0.5 kcal/mol

NCC1C[CH2:1]C1.[SiH4:2]>>NC[C@@H]1C[C@H:1]([SiH3:2])C1.[H:3][H:4]
broken C1–H3, Si2–H4; formed C1–Si2, H3–H4
Ea = 79.4 ± 0.5 kcal/mol   energy change 6.0 ± 0.5 kcal/mol

* * *

NC[c:1]1cc[cH:2]o1.[SiH4:3]>>NC[C@H:1]1C=C[C@H:2]([SiH3:3])O1
broken Si3–H4; formed C1–H4, C2–Si3
Ea = 37.6 ± 0.6 kcal/mol   energy change -6.1 ± 0.6 kcal/mol

NC[c:1]1cc[cH:2]o1.[SiH4:3]>>NC[C:1]1([SiH3:3])C=C[CH2:2]O1
broken Si3–H4; formed C1–Si3, C2–H4
Ea = 37.9 ± 0.6 kcal/mol   energy change -5.8 ± 0.6 kcal/mol

[SiH4:2].c1coc(C[NH2:1])c1>>[H:3][H:4].c1coc(C[NH:1][SiH3:2])c1
broken N1–H3, Si2–H4; formed N1–Si2, H3–H4
Ea = 41.9 ± 0.6 kcal/mol   energy change -5.8 ± 0.6 kcal/mol

NCc1c[cH:1][cH:2]o1.[SiH4:3]>>NCC1=C[CH2:1][CH:2]([SiH3:3])O1
broken Si3–H4; formed C1–H4, C2–Si3
Ea = 57.9 ± 0.6 kcal/mol   energy change -8.8 ± 0.6 kcal/mol

* * *

NCOC(=O)[CH3:1].[SiH4:2]>>NCOC(=O)[CH2:1][SiH3:2].[H:3][H:4]
broken C1–H3, Si2–H4; formed C1–Si2, H3–H4
Ea = 81.5 ± 0.6 kcal/mol   energy change 7.7 ± 0.5 kcal/mol

* * *

C1CC1C[NH2:1].[SiH4:2]>>C1CC1C[NH:1][SiH3:2].[H:3][H:4]
broken N1–H3, Si2–H4; formed N1–Si2, H3–H4
Ea = 41.6 ± 0.4 kcal/mol   energy change -6.7 ± 0.4 kcal/mol

NCC1C[CH2:1]1.[SiH4:2]>>NC[C@H]1C[C@H:1]1[SiH3:2].[H:3][H:4]
broken C1–H3, Si2–H4; formed C1–Si2, H3–H4
Ea = 67.7 ± 0.4 kcal/mol   energy change 4.7 ± 0.4 kcal/mol

NC[CH:1]1CC1.[SiH4:2]>>NC[C:1]1([SiH3:2])CC1.[H:3][H:4]
broken C1–H3, Si2–H4; formed C1–Si2, H3–H4
Ea = 74.7 ± 0.5 kcal/mol   energy change 4.0 ± 0.4 kcal/mol

* * *

CP(C)C[NH2:1].[SiH4:2]>>CP(C)C[NH:1][SiH3:2].[H:3][H:4]
broken N1–H3, Si2–H4; formed N1–Si2, H3–H4
Ea = 40.1 ± 0.4 kcal/mol   energy change -6.9 ± 0.4 kcal/mol

CP(CN)[CH3:1].[SiH4:2]>>CP(CN)[CH2:1][SiH3:2].[H:3][H:4]
broken C1–H3, Si2–H4; formed C1–Si2, H3–H4
Ea = 77.7 ± 0.4 kcal/mol   energy change 4.8 ± 0.4 kcal/mol

CP(C)[CH2:1]N.[SiH4:2]>>CP(C)[CH:1](N)[SiH3:2].[H:3][H:4]
broken C1–H3, Si2–H4; formed C1–Si2, H3–H4
Ea = 78.5 ± 0.5 kcal/mol   energy change 6.7 ± 0.4 kcal/mol

CP(C)[CH2:1][NH2:2].[SiH4:3]>>CP(C)[CH3:1].[NH2:2][SiH3:3]
broken C1–N2, Si3–H4; formed C1–H4, N2–Si3
Ea = 79.3 ± 0.4 kcal/mol   energy change -30.3 ± 0.4 kcal/mol

* * *

CC[NH2:1].[SiH4:2]>>CC[NH:1][SiH3:2].[H:3][H:4]
broken N1–H3, Si2–H4; formed N1–Si2, H3–H4
Ea = 40.0 ± 0.3 kcal/mol   energy change -6.5 ± 0.3 kcal/mol

C[CH2:1]N.[SiH4:2]>>C[CH:1](N)[SiH3:2].[H:3][H:4]
broken C1–H3, Si2–H4; formed C1–Si2, H3–H4
Ea = 79.4 ± 0.3 kcal/mol   energy change 8.6 ± 0.3 kcal/mol

NC[CH3:1].[SiH4:2]>>NC[CH2:1][SiH3:2].[H:3][H:4]
broken C1–H3, Si2–H4; formed C1–Si2, H3–H4
Ea = 80.0 ± 0.3 kcal/mol   energy change 6.2 ± 0.3 kcal/mol

C[CH2:1][NH2:2].[SiH4:3]>>C[CH3:1].[NH2:2][SiH3:3]
broken C1–N2, Si3–H4; formed C1–H4, N2–Si3
Ea = 81.9 ± 0.3 kcal/mol   energy change -28.1 ± 0.3 kcal/mol